Calculated reactions, lowest barriers found (gas phase, no zero-point energy; machine-learned potential, ±0.9 kcal/mol)

# COC(=O)/C(O)=C/C(=O)CN(C)C

| product | barrier (kcal/mol) | reaction energy (kcal/mol) |
|---|---|---|
| COC(=O)C(=O)/C=C(\O)CN(C)C | 4 | +1 |
| COC(=O)C(O)=C=C(O)CN(C)C | 73 | +32 |
| COC(=O)C(=O)CC(=O)CN(C)C | 74 | +6 |